Calculated relative energies of isomers, kcal/mol (gas phase, electronic energies; best shapes found; machine-learned potential, ±0.6 kcal/mol)

isomer,energy
FC(Cl)c1ncp[nH]1,0.0
F/C(Cl)=C1\N=CPN1,35.3
F[C@@]1(Cl)[C@@H]2N=CPN21,46.3
F/C(Cl)=C1/N=[PH]=CN1,65.2

isomer,energy
C=C(C)/C(=N\O)OCC,0.0
CCOC1=NOC1(C)C,4.8
CCOC(N=O)=C(C)C,14.7

isomer,energy
C=C/C(=N/C)C(C)O,0.0
C=C[C@@]1(NC)O[C@H]1C,9.8
C=C=C(NC)C(C)O,13.0

isomer,energy
C=C1CC(C)C1=S,0.0
C/C=C/C(C)=C=S,0.4
C=CCC(=C)C=S,1.0
C=C1CC(C)=C1S,3.9
C=CCC(C)=C=S,4.2
C=C1C[C@@H]2C[C@]12S,14.8